Easiest reactions found, calculated (gas phase, electronic energies; reactants and products apart; closed-shell steps only)

# CC1=C(N=O)COC1
→ CC12COCC1=NO2: barrier 1.94 ± 0.02 eV   ΔE = 0.63 ± 0.03 eV
→ C=C(N=O)C(C)C=O: barrier 2.31 ± 0.02 eV   ΔE = 0.01 ± 0.02 eV
→ C1OCC2CON=C12: barrier 2.74 ± 0.03 eV   ΔE = -0.53 ± 0.03 eV
→ CC1=COC/C1=N\O: barrier 3.31 ± 0.03 eV   ΔE = -0.99 ± 0.02 eV
→ C[C@@]12CO[C@@H]1[C@@H]2N=O: barrier 3.65 ± 0.09 eV   ΔE = 1.54 ± 0.02 eV
# CC1(F)CSC1.CC1(S)CCN1
→ CC(F)(C[S-])C[NH+]1CCC1(C)S: barrier 2.20 ± 0.04 eV   ΔE = 0.72 ± 0.04 eV
# N#COC(=N)F.O=C(Cl)c1nnco1
→ N#N.N=C(F)Oc1coc(C(=O)Cl)n1: barrier 1.70 ± 0.04 eV   ΔE = -2.71 ± 0.04 eV
→ N#CO[C@@]1(F)N[C@@H]2N=N[C@@]1(C(=O)Cl)O2: barrier 1.79 ± 0.04 eV   ΔE = 0.24 ± 0.04 eV
# CC(=O)/N=C/N.FC1C=NCO1
→ CC1=N[C@@H](N)N2CO[C@H](F)[C@H]2O1: barrier 0.68 ± 0.04 eV   ΔE = -0.26 ± 0.04 eV
→ CC(=O)N(C=N)[C@@H]1NCO[C@@H]1F: barrier 0.90 ± 0.04 eV   ΔE = -0.52 ± 0.04 eV
→ C=C(/N=C/N)O[C@@H]1NCO[C@H]1F: barrier 1.51 ± 0.04 eV   ΔE = 0.35 ± 0.04 eV
→ CC(=O)/N=C/N[C@@H]1NCO[C@H]1F: barrier 2.30 ± 0.04 eV   ΔE = -0.68 ± 0.04 eV
# NCC(=C=O)O/C=N/N
→ NCC(=C=O)O/[C-]=N/[NH3+]: barrier 2.35 ± 0.03 eV   ΔE = 2.06 ± 0.03 eV
→ C=N.N/N=C/OC=C=O: barrier 2.74 ± 0.03 eV   ΔE = 1.12 ± 0.03 eV
# CC1C(=N)CC2(CCC2)C1=O
→ CCC(=O)C1(CC#N)CCC1: barrier 4.01 ± 0.04 eV   ΔE = 0.01 ± 0.03 eV
# C/C=N/C(C)C=O
→ C/C=C/O.CC#N: barrier 2.19 ± 0.02 eV   ΔE = 0.31 ± 0.02 eV
→ CC1=NC(C)OC1: barrier 2.23 ± 0.02 eV   ΔE = -0.43 ± 0.02 eV
→ C[C@@H]1C=N[C@H](C)O1: barrier 2.84 ± 0.02 eV   ΔE = -0.32 ± 0.02 eV
→ CC1=COC(C)N1: barrier 3.10 ± 0.02 eV   ΔE = 0.00 ± 0.02 eV
→ C/C=N/C(C)=C/O: barrier 3.12 ± 0.02 eV   ΔE = 0.20 ± 0.02 eV
# CC[C@@H](NC[SiH3])[C@@H](C)C(C)=N
→ CC.CC(=N)C(C)/C=N\C[SiH3]: barrier 4.74 ± 0.03 eV   ΔE = 0.67 ± 0.03 eV